Easiest reactions found, calculated (electronic energies, gas phase; reactants and products apart; closed-shell steps only; from a machine-learned potential)

reaction, barrier, reaction energy (kcal/mol)
CNC(C)C(F)=C=O >> CN/C=C(\F)C(C)=O  52.1 ± 0.6  -27.0 ± 0.6
CNC(C)C(F)=C=O >> C=NC(C)/C(F)=C\O  52.6 ± 0.6  -10.9 ± 0.6
CNC(C)C(F)=C=O >> C/C=C(\F)C=O.C=N  54.2 ± 0.6  1.0 ± 0.6
CNC(C)C(F)=C=O >> CC1C(F)=C(O)N1C  54.5 ± 0.6  3.7 ± 0.6
CNC(C)C(F)=C=O >> C[C@@H]1N(C)[C@]1(F)C=O  57.5 ± 2.1  -4.3 ± 0.6
CNC(C)C(F)=C=O >> C=CNC.OC#CF  65.2 ± 0.7  59.5 ± 0.6
CNC(C)C(F)=C=O >> C.C/N=C/C(F)=C=O  106.3 ± 0.6  14.3 ± 0.6
C1S[C@@H]1[C@@H]1CNS1 >> S=[NH+]C/C=C/C[S-]  36.9 ± 2.1  23.9 ± 2.1
C1S[C@@H]1[C@@H]1CNS1 >> C=C(S)C1CNS1  59.3 ± 2.1  1.2 ± 0.5
C=C(CCC)C(C)NC >> C/C=C(/C)CCC.C=N  54.4 ± 0.7  15.4 ± 0.6
C=C(CCC)C(C)NC >> CCC[C@@]1(C)[C@H](C)N1C  71.8 ± 0.6  7.6 ± 0.6
C=C(CCC)C(C)NC >> C#CCCC.C[CH-][NH2+]C  101.2 ± 0.6  99.8 ± 0.6
C/C=C(\F)CS.CC(=O)CNN >> C=C(CNN)O[C@@H](C)[C@H](F)CS  53.8 ± 0.8  1.0 ± 0.8